Calculated barriers (gas phase, no zero-point energy; closed-shell steps only)

C[C@H]1CCCP[C@@]1(C)S
- CC1CCC[PH2]2SC12C: barrier 41.8 ± 0.6 kcal/mol
- CC1=PCCCC1C.S: barrier 54.5 ± 0.6 kcal/mol
- CC(=S)C(C)CCCP: barrier 64.0 ± 0.6 kcal/mol
- C=C1PCCCC1C.S: barrier 67.5 ± 0.7 kcal/mol
- CCCCCPC(C)=S: barrier 75.3 ± 0.6 kcal/mol

C[C@H]1[C@@H](C)S[C@H]1N=O
- C[C@@H]([S-])[C@H](C)C=[N+]=O: barrier 35.1 ± 2.1 kcal/mol
- C[C@H]1SC=[N+]([O-])[C@H]1C: barrier 42.3 ± 0.6 kcal/mol
- C=CC(C)S/C=N/O: barrier 42.7 ± 0.6 kcal/mol
- C[C@H]1S/C(=N/O)[C@H]1C: barrier 60.3 ± 0.6 kcal/mol
- C[C@H]1CCS[C@H]1N=O: barrier 77.5 ± 0.6 kcal/mol

CC(=O)OC(CF)Cc1ccco1
- CC(=O)O.FC/C=C\c1ccco1: barrier 52.8 ± 0.9 kcal/mol
- CC(=O)O.F/C=C/Cc1ccco1: barrier 56.4 ± 0.9 kcal/mol
- CC(=O)O.F/C=C\Cc1ccco1: barrier 59.7 ± 0.9 kcal/mol
- CC(=O)O.FC/C=C/c1ccco1: barrier 71.0 ± 0.9 kcal/mol
- C=C(O)OC(CF)Cc1ccco1: barrier 74.7 ± 0.9 kcal/mol
- C=C=O.OC(CF)Cc1ccco1: barrier 76.6 ± 0.9 kcal/mol
- C[C@]1(O)O[C@H](CF)C=C2OC=C[C@@H]21: barrier 85.7 ± 0.9 kcal/mol
- C[C@]1(O)O[C@@H](CF)C=C2OC=C[C@@H]21: barrier 87.0 ± 0.9 kcal/mol
- CC(=O)Cc1ccco1.O=CCF: barrier 96.3 ± 0.9 kcal/mol

CC(=O)OC(CCl)c1ccc(C)cc1
- CC(=O)O.Cc1ccc(/C=C/Cl)cc1: barrier 50.1 ± 1.0 kcal/mol
- C[C]O.Cc1ccc(C(=O)CCl)cc1: barrier 102.2 ± 1.0 kcal/mol

C[BH2-]O/C(CC(C)C)=[O+]\C
- CBOC(CC(C)C)OC: barrier 17.8 ± 0.7 kcal/mol
- BOC(C)(CC(C)C)OC: barrier 69.3 ± 0.7 kcal/mol
- C.CBOC(=O)CC(C)C: barrier 74.2 ± 0.7 kcal/mol
- C=C(C)C.C[BH2-]O/C=[O+]/C: barrier 74.6 ± 0.7 kcal/mol
- CBO[C]OC.CC(C)C: barrier 87.8 ± 0.7 kcal/mol
- C=CC.C[BH2-]O/C(C)=[O+]\C: barrier 89.2 ± 2.1 kcal/mol

C[C@H](N)C1=C[C@@H](Cl)S1
- CC(N)C(=S)/C=C/Cl: barrier 22.0 ± 0.6 kcal/mol
- C[C@H](N)[C@]1(Cl)C=CS1: barrier 56.0 ± 0.6 kcal/mol
- C/C=C1/C=C(Cl)S1.N: barrier 61.4 ± 0.6 kcal/mol
- C=CC1=CC(Cl)S1.N: barrier 73.9 ± 0.6 kcal/mol
- C[C@@H]1N[C@@]12C[C@@H](Cl)S2: barrier 77.7 ± 0.6 kcal/mol

CC[C@H](C)[C@H](OC)[C@H](C)O
- C/C=C(/OC)C(C)CC.O: barrier 76.9 ± 0.4 kcal/mol
- CC=O.CCC(C)COC: barrier 91.3 ± 0.4 kcal/mol
- CO.C[C@H](O)C1[C@@H](C)[C@@H]1C: barrier 101.0 ± 0.4 kcal/mol

CCSCC(N)(O)C=O
- CCSCC(=O)C=O.N: barrier 40.5 ± 0.6 kcal/mol
- CCSCC(O)C(=N)O: barrier 40.9 ± 0.6 kcal/mol
- CCSC[C@]1(N)O[C@@H]1O: barrier 55.5 ± 0.6 kcal/mol
- CCSCC(=N)C=O.O: barrier 60.5 ± 0.6 kcal/mol
- CCS/C=C(\N)C=O.O: barrier 64.8 ± 0.6 kcal/mol
- CCSCC(N)=O.[C-]#[O+].[H][H]: barrier 64.8 ± 0.7 kcal/mol
- CCS/C=C(\O)C=O.N: barrier 74.2 ± 0.6 kcal/mol